Easiest calculated reactions found for CO/C=C/C=O, by partner (electronic energies, gas phase; relative to separate molecules)

| partner | products | barrier (eV) | reaction energy (eV) |
|---|---|---|---|
| dimethylamine | COC(/C=C\O)N(C)C | 0.41 ± 0.03 | -0.45 ± 0.03 |
| water | COC(O)/C=C\O | 1.05 ± 0.02 | -0.31 ± 0.01 |
| hydrogen cyanide | COC1C=COC=N1 | 1.10 ± 0.02 | -0.55 ± 0.03 |
| methanol | CO/C=C/C(O)OC | 1.63 ± 0.01 | -0.34 ± 0.01 |
| methanethiol | COC(/C=C\O)CS | 2.01 ± 0.02 | -0.37 ± 0.03 |
| trimethylamine | COC(/C=C\O)CN(C)C | 2.20 ± 0.03 | -0.29 ± 0.03 |